Substituent effects on [R]COC(C)=O with hydrogen chloride (addition), calculated (gas phase, electronic energies; relative to separate molecules; lowest routes found; ±0.7 kcal/mol)

R = 4-chlorophenyl: CC(=O)OCc1ccc(Cl)cc1.Cl → CC(O)(Cl)OCc1ccc(Cl)cc1

| R | barrier relative to R = H (kcal/mol) | reaction energy (kcal/mol) |
|---|---|---|
| tert-butyl | -1 | 5 |
| cyclopropyl | -1 | 6 |
| 4-chlorophenyl | 0 | 6 |
| H | 0 | 6 |
| mercapto | 3 | 8 |
| difluoromethyl | 4 | 6 |
| trifluoromethoxy | 4 | 6 |
| methoxycarbonyl | 4 | 7 |
(R = H: 21 kcal/mol)